Loss of water: 15 computed examples (electronic energies, gas phase; products apart; closed-shell steps only)

(barrier, reaction energy; kJ/mol)
OC/C=C(\O)C[SiH3]>>C=CC(=O)C[SiH3].O  121 ± 2  13 ± 2
CC(=O)C/C=C(\O)CC(=O)O>>CC(=O)CC=C=CC(=O)O.O  281 ± 2  128 ± 2
COCC(O)(CBr)COC>>CO/C=C(\CBr)COC.O  315 ± 3  51 ± 3
CC(=O)NC/C(O)=C\O>>CC(=O)NC=C=CO.O  321 ± 3  118 ± 3
C/C=C(\O)CC(F)(F)F>>CC=C=CC(F)(F)F.O  329 ± 3  129 ± 3
C=C(O)CSC>>C=C=CSC.O  336 ± 2  126 ± 2
NC/C=C(/O)CCCl>>NCC=C=CCCl.O  342 ± 2  119 ± 2
C=C(O)CC(C)(C)C>>C#CCC(C)(C)C.O  348 ± 1  119 ± 1
C/C(O)=C\C(C)C>>CC#CC(C)C.O  350 ± 1  109 ± 1
C#CCC/C(O)=C/C(C)C>>C#CCC=C=CC(C)C.O  356 ± 2  124 ± 2
C/C=C(\O)COC(F)(F)F>>CC=C=COC(F)(F)F.O  360 ± 3  135 ± 3
C/C(O)=C/S>>C=C=CS.O  365 ± 1  151 ± 1
C=C(O)CO>>C=C=CO.O  377 ± 1  125 ± 1
CN(C)C/C(O)=C/N>>CN(C)C=C=CN.O  377 ± 2  124 ± 2
OCCC/C(O)=C/Br>>O.OCCC=C=CBr  379 ± 2  133 ± 2